Easiest reactions found, calculated (gas phase, electronic energies; products apart; closed-shell steps only; machine-learned potential)

# SC1CCCC2(CCC2)C1

| product | reaction energy (eV) | barrier (eV) |
|---|---|---|
| C=C.C=C1CCCC(S)C1 | +0.97 ± 0.03 | 2.91 ± 0.09 |
| C1=CCC2(CC1)CCC2.S | +0.93 ± 0.03 | 3.17 ± 0.03 |
| C=C[C@@]1(C)CCC[C@H](S)C1 | -0.10 ± 0.03 | 3.44 ± 0.09 |
| CC1(CCCC=S)CCC1 | +0.93 ± 0.03 | 3.69 ± 0.03 |
| CCCC1=CCCC(S)C1 | -0.21 ± 0.03 | 4.37 ± 0.03 |
| CCCC1(CC=S)CCC1 | +0.96 ± 0.03 | 4.60 ± 0.03 |

# CC/C=[NH+]\C(C)=O

| product | reaction energy (eV) | barrier (eV) |
|---|---|---|
| C/C=C/[NH+]=C(/C)O | -0.29 ± 0.02 | 0.94 ± 0.02 |
| CC1=[NH+]CC(C)O1 | -0.89 ± 0.02 | 1.30 ± 0.02 |
| CCC1[NH+]=C(C)O1 | +0.30 ± 0.02 | 1.49 ± 0.02 |
| CC/C=N\C(C)=[OH+] | +0.23 ± 0.02 | 1.74 ± 0.02 |
| [CH]N/C(C)=[O+]\CC | +3.01 ± 0.02 | 3.82 ± 0.02 |